Lowest calculated barriers found (electronic energies, gas phase; products apart; closed-shell steps only)

reaction, barrier, reaction energy (kcal/mol)
N#CC(N)(F)C1=COO1 -> N#CC(N)(F)C(=O)C=O | 12.9 ± 2.1 | -83.9 ± 0.6
N#CC(N)(F)C1=COO1 -> F.N#CC(=N)C1=COO1 | 46.6 ± 0.6 | +8.0 ± 0.6
C/C=C(/C)C(CO)CNC -> C=C/C(C)=C/CO.CNC | 66.2 ± 0.7 | +23.7 ± 0.7
C/C=C(/C)C(CO)CNC -> C=C(CNC)/C(C)=C\C.O | 72.8 ± 0.7 | +10.2 ± 0.7
C/C=C(/C)C(CO)CNC -> C/C=C(/C)C(C)CO.C=N | 91.2 ± 2.1 | +16.7 ± 0.7
C=C(N)C(=C)C(=C)SC -> C=C(N)C1=C(SC)CC1 | 37.5 ± 0.6 | +1.6 ± 0.6
C=C(N)C(=C)C(=C)SC -> C=C([NH-])C(=C)/C(C)=[S+]\C | 54.1 ± 2.1 | +45.6 ± 2.1
C=C(N)C(=C)C(=C)SC -> C=C1SCC(C)(N)C1=C | 62.2 ± 2.1 | -17.6 ± 0.6
C=C(N)C(=C)C(=C)SC -> C=C(SC)C(=C)C(C)=N | 62.4 ± 0.6 | -3.4 ± 0.6
CCSCC=C(C)C -> C=CC(C)C.CC=S | 44.1 ± 0.6 | +24.5 ± 0.6
CCSCC=C(C)C -> CC1SCCC1(C)C | 88.3 ± 0.6 | -18.8 ± 0.6
CO/C(C)=N\C/C=C/N -> C.CC(=O)/N=C/C=C/N | 64.4 ± 0.7 | -13.5 ± 0.6
CO/C(C)=N\C/C=C/N -> C.CC(=O)/N=C\C=C\N | 66.5 ± 0.7 | -12.0 ± 0.6
C[C@@H]1COC[C@@H]1C#CBr -> C=CCOCC=C=CBr | 52.4 ± 0.6 | +14.5 ± 0.6
C[C@@H]1COC[C@@H]1C#CBr -> CC(C)C(C#CBr)C=O | 90.2 ± 2.1 | -2.9 ± 0.6
C[C@](F)(N=N)[C@](C)(O)F -> C/C(F)=N/N.CC(=O)F | 41.1 ± 0.6 | -5.8 ± 0.6
C[C@](F)(N=N)[C@](C)(O)F -> CC(=O)C(C)(F)N=N.F | 46.1 ± 0.6 | +10.8 ± 0.6
C[C@](F)(N=N)[C@](C)(O)F -> C=C(O)C(C)(F)N=N.F | 59.8 ± 0.6 | +19.9 ± 0.6
C[C@](F)(N=N)[C@](C)(O)F -> C/C(F)=N/N.C=C(O)F | 61.7 ± 0.6 | +19.3 ± 0.6
CN(C=N)OC#N -> C=NC=N.N=C=O | 18.9 ± 0.5 | -43.4 ± 0.5
CN(C=N)OC#N -> C/N=C\NN=C=O | 22.8 ± 0.5 | -27.3 ± 0.5
CN(C=N)OC#N -> CN=C=N.N=C=O | 28.6 ± 0.5 | -50.5 ± 0.5